Loss of water, calculated barrier and reaction energy (electronic energies, gas phase; products apart; closed-shell steps only; from a machine-learned potential)

(barrier, reaction energy; kcal/mol)
- O[C@H]1C=CP[C@H]1Cl → ClC1C=CC=P1.O: 51.2 ± 0.5, 6.8 ± 0.5
- CC(=S)CC(=O)O → CC(=S)C=C=O.O: 71.2 ± 0.5, 28.3 ± 0.5
- C=CCC(O)OC(C)(C)O → C=CCC(O)OC(=C)C.O: 67.5 ± 0.4, 18.9 ± 0.4
- OCC1(O)NC=C(F)CO1 → O.OCC1=NC=C(F)CO1: 55.7 ± 0.7, 11.1 ± 0.7
- CC[C@H](S)[C@H](C)C(O)(O)OC → CC[C@H](S)[C@H](C)C(=O)OC.O: 40.1 ± 0.8, -3.7 ± 0.8
- C/C=C(/C)N(O)S → C=C/C(C)=N/S.O: 36.6 ± 2.1, -29.5 ± 0.5
- OCCC=S → C=CC=S.O: 58.3 ± 0.3, 9.2 ± 0.3
- C=C(C=N)CC(NO)OC → C=C(C=N)CC(=N)OC.O: 66.7 ± 0.7, -36.8 ± 0.7
- N=C(O)C(F)NO → N=C(O)C(=N)F.O: 61.9 ± 0.5, -30.1 ± 0.5
- O=C(O)CCC=S → O.O=C=CCC=S: 83.3 ± 0.5, 38.5 ± 0.5
- NC(=S)CCCO → O.S=C1CCCN1: 79.7 ± 0.5, -0.5 ± 0.5
- CCC(O)(C=O)CF → CC/C(C=O)=C\F.O: 76.9 ± 0.6, 10.9 ± 0.6
- CN(O)/C=C/CC=O → CN=C=CCC=O.O: 71.4 ± 0.6, -15.8 ± 0.6
- COCC(=S)CCO → C=CC(=S)COC.O: 60.0 ± 0.6, 10.1 ± 0.6
- CCC(O)NC#N → CC/C=N\C#N.O: 51.9 ± 0.5, 14.1 ± 0.5
- C=C=C1CC=C[C@H]1[C@H](C)O → C=C=C1CC=CC1C=C.O: 71.0 ± 0.4, 16.9 ± 0.4
- CN(C)C(O)CO → C=C(O)N(C)C.O: 80.3 ± 0.5, 7.1 ± 0.5
- CCSCCC(C)O → C=CCCSCC.O: 73.2 ± 0.6, 16.8 ± 0.6
- CC(O)(O)C(N)CN → C=C(O)C(N)CN.O: 69.7 ± 0.6, 23.5 ± 0.6
- CCC(O)(C=O)CF → C/C=C(\C=O)CF.O: 75.7 ± 0.6, 13.0 ± 0.6
- C[C@H](O)[C@@H](F)CO → C/C=C(/F)CO.O: 78.2 ± 0.5, 15.8 ± 0.5
- CC(=S)CCO → C=CC(C)=S.O: 59.9 ± 0.4, 10.8 ± 0.4
- OCCCC=S → C=CCC=S.O: 70.5 ± 0.4, 12.1 ± 0.4
- CC(O)=S → C=C=S.O: 83.2 ± 0.3, 32.4 ± 0.3
- C/C=C(\C=N)C(O)(O)C(C)=N → C/C=C(\C=N)C(=O)C(C)=N.O: 54.6 ± 0.8, 10.8 ± 0.8